Loss of carbon monoxide, calculated (gas phase, no zero-point energy; closed-shell steps only; from a machine-learned potential)

(barrier; kcal/mol)
C[C@@]12OC(=NC1=O)O[C@]2(F)Br | CC(=O)C(F)(Br)OC#N.[C-]#[O+] | 21.5 ± 0.9
CCC(C)(C)COC=O | CCC(C)(C)CO.[C-]#[O+] | 71.5 ± 0.4
CC(=O)[SiH2]Cl | C[SiH2]Cl.[C-]#[O+] | 52.8 ± 0.4
C=C(C)N(C)C=O | CN=C(C)C.[C-]#[O+] | 66.5 ± 0.5
COC(=O)CC(O)(CCO)OC | COCC(O)(CCO)OC.[C-]#[O+] | 108.8 ± 0.5
O=C=C(O)C1=C(F)CS1 | O=CC1=C(F)CS1.[C-]#[O+] | 64.7 ± 0.7